Isomers by computed energy, kcal/mol (electronic energies, gas phase; best shapes found; from a machine-learned potential, ±0.6 kcal/mol)

CC1=C[C@@H]2C[C@H](C1)S2  0
CC=C=C(C)CC=S  28
CC(C)=C=CCC=S  29
C#CC[C@@H]1C[C@@H](C)S1  29
CC1=C=CCC(S)C1  37

CB/C(NCC=O)=P\C  0
CBC1(PC)NCC1=O  5
C[BH-]1P(C)C12[NH2+]CC2=O  13
C[BH-]1P(C)C12NCC2=[OH+]  20

CC1(CN)CCOC1  0
C=C(CCO)CNC  12
C=C(CN)CCOC  20
CO[C@@H]1C[C@]1(C)CN  24
COCCC1(C)CN1  27

CC/C(C#N)=C(\S)CCC=O  0
CCC1(C#N)OCCCC1=S  3
C=C[C@@]1(C#N)OCCC[C@@H]1S  9
C=CCC(=S)C(O)(C#N)CC  15
CCC(=C=N)C(=S)CCC=O  17

C=C(C)C(C=O)CO  0
C=C1COCC1CO  4
C[C@@]12COC[C@@H]1CO2  7
C1OC[C@H]2COC[C@H]12  8
C=C(CO)C(=C)CO  11

C[C@@H]1CC2=[S+]C=C[C@@H]2C1  0
CC1(C)CC12C=CC=[S+]2  5
CC1(C)CC1C1=CC=[S+]1  47
C=C=CC(C)(C)CC#[S+]  52
C[C+](C)C[C@@]12C=C[C@@H]1S2  69

CC(C)/C(C=S)=C\N  0
CC(/C=C\N)CC=S  10
C[C@@H]1C[C@H](S)/C1=C/N  15
C[C@@H]1C[C@H](S)[C@@H]1[C]N  51

C#CN=C=CC(=O)CN  0
C=C=NC#CC(=O)CN  2
C=C1N=C=C=C([O-])C[NH2+]1  21
NCC(=O)C1=[C-][N+]#CC1  38

Cc1ncoc1CN  0
NCC#CCNC=O  30
C=C=C(CN)OC=N  49

FC1=CN=CNC1Br  0
F[C@@H](Br)[C@H]1C=NC=N1  7
FC1CN=CN=C1Br  10
F[C@@H]1C=NC=N[C@H]1Br  13
F[C@H]1C=N[C@H](Br)N=C1  13
F/C=C/N=C\N=C/Br  27